Isomers by computed energy, kcal/mol (gas phase, electronic energies; best shapes found; machine-learned potential, ±0.5 kcal/mol)

| isomer | energy |
|---|---|
| CN(C)/C(NO)=C(\S)CS | 0.0 |
| CN(C)[C@H](NO)[C@@]1(S)CS1 | 3.5 |
| C[NH+](C)/C([N-]O)=C(\S)CS | 23.3 |

| isomer | energy |
|---|---|
| NCc1ncc[nH]1 | 0.0 |
| NCC1=NCC=N1 | 16.1 |
| N/C=C1\N=CCN1 | 24.6 |
| NC=C1NC=CN1 | 27.9 |

| isomer | energy |
|---|---|
| [O-]C=C=[N+]=CBr | 0.0 |
| OC#C/N=C/Br | 4.4 |
| O[C]C1=NC1Br | 37.7 |

| isomer | energy |
|---|---|
| C=C[C@H](C)[Si@@H](C)O | 0.0 |
| C[SiH2]/C(C)=C\CO | 43.8 |
| C[SiH2][C@H](C)[C@@H]1CO1 | 54.7 |